Lowest calculated barriers found (gas phase, electronic energies; products apart; machine-learned potential, ±0.5 kcal/mol)

reaction, reaction energy, barrier (kcal/mol)
NC1(F)CCCO1>>F.N=C1CCCO1,11,32
NC1(F)CCCO1>>F.NC1=CCCO1,22,36
NC1(F)CCCO1>>N=C(F)CCCO,10,57
NC1(F)CCCO1>>N/C(F)=C/CCO,22,80
NC1(F)CCCO1>>C=CCC(N)(O)F,8,84